Easiest reactions found, calculated (electronic energies, gas phase; relative to separate molecules; products apart, ions in contact; closed-shell steps only; machine-learned potential)

C=C1OC(=C)[C@H]2NN[C@@H]12
→ C=c1ccc(=C)o1.N=N: activation energy 161 ± 9 kJ/mol   energy change -2 ± 3 kJ/mol  (retro-[2+2] cycloaddition)
→ C=C1O[C@]2(C)[C@@H]3[C@H]1NN32: activation energy 319 ± 3 kJ/mol   energy change 61 ± 3 kJ/mol
→ C=C1OC(=C)C2[NH2+]N[C-]12: activation energy 372 ± 3 kJ/mol   energy change 261 ± 3 kJ/mol  (hydrogen shift)
→ C#C[C@H]1NN[C@H]1C(C)=O: activation energy 376 ± 9 kJ/mol   energy change 60 ± 3 kJ/mol
→ C#C[C@H]1NN[C@H]1C(=C)O: activation energy 389 ± 3 kJ/mol   energy change 122 ± 3 kJ/mol


BrC1=C2[CH-][NH+]12.CC1CCSC1
→ C[C@H]1CCS[C@H]1[C@@H]1[CH-][NH+]=C1Br: activation energy 25 ± 3 kJ/mol   energy change -355 ± 3 kJ/mol


NC(N)=C(O)S.S=CN1OP1
→ NC(=[NH2+])C(O)([S-])SCN1OP1: activation energy 16 ± 3 kJ/mol   energy change -105 ± 3 kJ/mol  (addition)
→ NC(=[NH2+])C(O)S.S=CN1O[P-]1: activation energy 72 ± 3 kJ/mol   energy change 26 ± 3 kJ/mol  (hydrogen transfer between molecules)


C=C[C@H]1O[C@H](O)[C@@H](C)OC1=C
→ C=C[C@@H](O)C(=C)O[C@H](C)C=O: activation energy 188 ± 2 kJ/mol   energy change 39 ± 2 kJ/mol
→ C=C[C@@H](O[C@H](O)C=C)C(C)=O: activation energy 202 ± 2 kJ/mol   energy change 9 ± 2 kJ/mol
→ C=C1O[C@H](C)[C@@H](O)OC12CC2: activation energy 274 ± 2 kJ/mol   energy change 22 ± 2 kJ/mol
→ C=C=C(C=C)O[C@H](O)[C@@H](C)O: activation energy 342 ± 2 kJ/mol   energy change 87 ± 2 kJ/mol
→ C=CC(O)C(=C)O/C(C)=C/O: activation energy 344 ± 2 kJ/mol   energy change 72 ± 2 kJ/mol
→ C=C[C@H]1O[C@@](O)(CC)OC1=C: activation energy 356 ± 2 kJ/mol   energy change -50 ± 2 kJ/mol


C1C[C@H]([C@@H]2CN2)ON1
→ [CH2-]/[NH+]=C\C1CCNO1: activation energy 214 ± 2 kJ/mol   energy change 74 ± 2 kJ/mol  (ring opening)
→ C1C[C@@H]2NC[C@H]2ON1: activation energy 306 ± 3 kJ/mol   energy change 30 ± 2 kJ/mol
→ ONCC/C=C1/CN1: activation energy 319 ± 2 kJ/mol   energy change 74 ± 2 kJ/mol


C1NOC2ON12
→ O=C/[NH+]=C\N[O-]: activation energy 163 ± 2 kJ/mol   energy change -171 ± 2 kJ/mol
→ O=C1NCNO1: activation energy 188 ± 9 kJ/mol   energy change -275 ± 2 kJ/mol
→ OC1N=CNO1: activation energy 217 ± 9 kJ/mol   energy change -199 ± 2 kJ/mol